Loss of acetaldehyde: 6 computed examples (gas phase, no zero-point energy; products apart; closed-shell steps only; machine-learned potential)

barrier, reaction energy in kcal/mol
- CCOC(C)CS → CC=O.CCCS: 88.6 ± 2.1, 5.9 ± 0.5
- CCOC1(C#CSC)CO1 → CC=O.CSC=C=C1CO1: 51.2 ± 0.7, 16.6 ± 0.7
- CC(=O)C(C)(CN)N=O → C=C(CN)N=O.CC=O: 72.5 ± 0.6, 26.7 ± 0.6
- CCOC(C)([SiH3])N=O → C/C([SiH3])=N\O.CC=O: 44.3 ± 0.6, -12.8 ± 0.6
- C[C@H](O)C[C@H](C=O)[C@@H](C)O → CC(O)C/C=C/O.CC=O: 36.2 ± 0.4, 22.2 ± 0.4
- C=COC(=S)C(C)CO → CC(=C=S)CO.CC=O: 61.3 ± 0.7, 20.4 ± 0.6